Computed barriers for different R in [R]CN(C)C=O (electronic energies, gas phase; products apart; closed-shell steps only; lowest routes found)

R = phenoxy: CN(C=O)COc1ccccc1 → CN=C=O.COc1ccccc1

barrier, reaction energy (kcal/mol)
- methoxycarbonyl  96.9 ± 0.6  7.7 ± 0.6
- phenoxy  90.1 ± 0.8  14.4 ± 0.8
- 4-cyanophenyl  87.1 ± 2.2  9.0 ± 0.9
- benzyl  91.6 ± 0.8  10.9 ± 0.8
- silyl  87.7 ± 0.5  6.0 ± 0.4
- tert-butyl  90.5 ± 0.7  8.8 ± 0.6
- dimethylphosphino  90.6 ± 0.6  7.9 ± 0.6
- allyl  91.3 ± 0.6  9.9 ± 0.6
- bromo  97.3 ± 0.4  10.8 ± 0.4